Calculated reaction energies (electronic energies, gas phase; products apart, ions in contact; machine-learned potential)

From C=C(C[SiH3])/C(S)=C(/N)O
  C/C(C[SiH3])=C(/S)C(N)=O   ΔE -77 ± 3 kJ/mol
  C=C(C[SiH3])/C(S)=C(/[NH3+])[O-]   ΔE 82 ± 3 kJ/mol
  C=C(C[SiH3])C(S)C(N)=O   ΔE -56 ± 3 kJ/mol
  C=C=C(S)C(N)=O.C[SiH3]   ΔE 70 ± 3 kJ/mol

From O=NSC12CN1S2
  O=NN1CC(=S)S1   ΔE -115 ± 2 kJ/mol
  O=NSN1CC1=S   ΔE -43 ± 2 kJ/mol
  C=NC(=S)SN=O   ΔE -151 ± 2 kJ/mol
  O=NCN1SC1=S   ΔE -50 ± 2 kJ/mol
  C1ON=[S+]C12[N-]S2   ΔE 9 ± 9 kJ/mol

From CCC(=O)[C@](C)(N)[C@@H](O)Cl
  CCC(=O)C(C)([NH3+])C=O.[Cl-]   ΔE 38 ± 3 kJ/mol
  CCC(=O)C(C)(N)C=O.Cl   ΔE 65 ± 3 kJ/mol
  CC/C(O)=C(\C)N.O=CCl   ΔE 103 ± 3 kJ/mol
  C=C(C(=O)CC)C(O)Cl.N   ΔE 91 ± 3 kJ/mol
  C/C=C(\O)[C@](C)(N)[C@@H](O)Cl   ΔE 63 ± 3 kJ/mol
  CCC(=O)[C@](N)(O)[C@H](C)Cl   ΔE 6 ± 3 kJ/mol

From CC1=CC(F)=C=CC1CN
  C=N.Cc1cccc(F)c1   ΔE -218 ± 3 kJ/mol